Calculated reactions, lowest barriers found (gas phase, no zero-point energy; products apart; closed-shell steps only; from a machine-learned potential)

product, barrier, reaction energy (kJ/mol)

Start: CCC1(C)NCC(=O)S1
C=C(CC)SC(=O)CN	314 ± 3	79 ± 3
CC1(C)CSC(=O)CN1	318 ± 3	18 ± 3
CCC1(C)NC=C(O)S1	347 ± 3	97 ± 3
C.CCC1=NCC(=O)S1	414 ± 3	36 ± 3
CC.CC1=NCC(=O)S1	417 ± 3	45 ± 3

Start: C=NC1(NCC)OC1(C)C
C=N.CC/N=C1/OC1(C)C	270 ± 3	97 ± 3
C=N.CC/N=C1\OC1(C)C	281 ± 3	95 ± 3

Start: CCONC1=COC1C
CC1OCC1=N.CC=O	90 ± 3	-156 ± 3
C/C=C(/C=O)NOCC	101 ± 3	-122 ± 3
C/C=C(\C=O)NOCC	120 ± 3	-118 ± 3
CCO/N=C1/COC1C	308 ± 3	-72 ± 3
C/C=[O+]/[CH-]/C=N\OCC	368 ± 4	81 ± 9